Calculated reactions, lowest barriers found (gas phase, electronic energies; products apart)

Reactant: CC1(S)CON=CC1=O
Product: C[C@]12CON=C[C@@]1(O)S2
Barrier: 142 ± 3 kJ/mol
Reaction energy: 38 ± 3 kJ/mol

Reactant: CC1(S)CON=CC1=O
Product: CC(S)(C=O)C(=O)C=N
Barrier: 229 ± 9 kJ/mol
Reaction energy: -94 ± 3 kJ/mol

Reactant: CC1(S)CON=CC1=O
Product: C=C(C)S.O=C=CN=O
Barrier: 280 ± 3 kJ/mol
Reaction energy: 197 ± 3 kJ/mol

Reactant: CBC1(NO)O/C1=C\C
Product: C/C=C1\OC1=N.CBO
Barrier: 107 ± 3 kJ/mol
Reaction energy: -226 ± 3 kJ/mol

Reactant: C=C1O[C@H](OC)N[C@H]1C
Product: C=C(O)C(C)/N=C\OC
Barrier: 186 ± 3 kJ/mol
Reaction energy: 21 ± 3 kJ/mol

Reactant: C=C1O[C@H](OC)N[C@H]1C
Product: CO/C=N/C(C)C(C)=O
Barrier: 204 ± 3 kJ/mol
Reaction energy: -33 ± 3 kJ/mol

Reactant: C=C1O[C@H](OC)N[C@H]1C
Product: C=C1OC=NC1C.CO
Barrier: 225 ± 3 kJ/mol
Reaction energy: 47 ± 3 kJ/mol

Reactant: C=C1O[C@H](OC)N[C@H]1C
Product: CC1CC1=O.COC=N
Barrier: 255 ± 3 kJ/mol
Reaction energy: 152 ± 3 kJ/mol

Reactant: C=C1O[C@H](OC)N[C@H]1C
Product: C=CC(C)NC(=O)OC
Barrier: 339 ± 3 kJ/mol
Reaction energy: -91 ± 3 kJ/mol